Computed reactions and their energies (electronic energies, gas phase; relative to separate molecules; ±0.8 kcal/mol)

CC(Br)OC=O.O=C1SC12CC2
1. CC(Br)(OC=O)C(=O)C1(S)CC1; ΔE = -29.2 kcal/mol